Isomers by computed energy, kcal/mol (gas phase, electronic energies; best shapes found; from a machine-learned potential, ±0.6 kcal/mol)

| isomer | energy |
|---|---|
| CC/N=C/CN | 0.0 |
| CCN/C=C/N | 4.9 |
| CCNC1CN1 | 16.7 |
| CC/N=[C-]/C[NH3+] | 66.3 |

---

| isomer | energy |
|---|---|
| CONCC1=NC/1=C\C=C=O | 0.0 |
| CONCC1=NC1C=C=C=O | 4.6 |
| CONCC1=C(C=C=C=O)N1 | 34.9 |
| CON/C=C1/NC12C=C2C=O | 38.4 |

---

| isomer | energy |
|---|---|
| C=C(CC)/C(N)=C\C | 0.0 |
| CC[C@@H]1C[C@@H](C)C1=N | 0.3 |
| CCC1=C(N)C(C)C1 | 3.6 |
| CCCC(=C=N)CC | 6.1 |
| CCC1=[C-][NH2+]C(C)C1 | 42.7 |

---

| isomer | energy |
|---|---|
| S=C[C@@]12C[C@@H]1CN2 | 0.0 |
| C1=C2CC(CN2)S1 | 12.6 |
| C1[C-]2C3SC1C[NH+]23 | 13.3 |

---

| isomer | energy |
|---|---|
| C[BH2-]/[N+](C)=C/C#N | 0.0 |
| C=[N+]([BH2-]C)C=C=N | 24.2 |
| C=[N+]([BH2-]C)C1C=N1 | 38.0 |

---

| isomer | energy |
|---|---|
| OCN1SNCCC1P | 0.0 |
| OCNSNCCC=P | 6.3 |
| OCN1C(P)CC[NH+]1[S-] | 21.9 |